Calculated reactions (gas phase, electronic energies; reactants and products apart; closed-shell steps only; ±3 kJ/mol)

reactant: CSC(C)O[C:1](F)([F:2])[CH2:3]F
product: CSC(C)O/[C:1](F)=[CH:3]/F.[FH:2]
bonds: broken C1–F2, C3–H4; formed F2–H4
reaction energy: 128 kJ/mol
barrier: 262 kJ/mol

reactant: CSC(C)O[C:1](F)([F:2])[CH2:3]F
product: CSC(C)O/[C:1](F)=[CH:3]\F.[FH:2]
bonds: broken C1–F2, C3–H4; formed F2–H4
reaction energy: 134 kJ/mol
barrier: 277 kJ/mol

reactant: C[S:1][CH:2](OC(F)(F)CF)[CH3:3]
product: C[SH:1].FCC(F)(F)O[CH:2]=[CH2:3]
bonds: broken S1–C2, C3–H4; formed S1–H4
reaction energy: 111 kJ/mol
barrier: 294 kJ/mol

reactant: CSC(C)[O:1][C:2](F)(F)[CH2:3]F
product: CSC(C)[OH:1].F[C:2](F)=[CH:3]F
bonds: broken O1–C2, C3–H4; formed O1–H4
reaction energy: 155 kJ/mol
barrier: 378 kJ/mol

reactant: C[S:1][CH:2](OC(F)(F)CF)[CH3:3]
product: C[S:1][CH2:3][CH2:2]OC(F)(F)CF
bonds: broken S1–C2, C3–H4; formed S1–C3, C2–H4
reaction energy: 8 kJ/mol
barrier: 419 kJ/mol

reactant: CS[CH:1](C)[O:2][C:3](F)(F)CF
product: CS[C:1](C)=[O:2].FC[CH:3](F)F
bonds: broken C1–H4, O2–C3; formed C3–H4
reaction energy: 14 kJ/mol
barrier: 464 kJ/mol

reactant: CC1=NC[SiH2:1][O:2][CH:3]1[Cl:4]
product: C/C(=N/C[SiH2:1][Cl:4])[CH:3]=[O:2]
bonds: broken Si1–O2, C3–Cl4; formed Si1–Cl4
reaction energy: 16 kJ/mol
barrier: 152 kJ/mol

reactant: CC1=N[CH2:1][SiH2]O[CH:2]1[Cl:3]
product: CC1=[CH:2]O[SiH2][CH:1]=N1.[ClH:3]
bonds: broken C1–H4, C2–Cl3; formed Cl3–H4
reaction energy: 74 kJ/mol
barrier: 186 kJ/mol

reactant: CC1=[N:1][CH2:2][SiH2:3][O:4][CH:5]1Cl
product: C/C([N+:1](=[CH2:2])[SiH2:3][O-:4])=[CH:5]\Cl
bonds: broken C2–Si3, O4–C5; formed N1–Si3
reaction energy: 86 kJ/mol
barrier: 236 kJ/mol

reactant: CC1=NC[SiH2:1][O:2][CH:3]1Cl
product: C/C(=N/C[SiH3:1])[C:3](Cl)=[O:2]
bonds: broken Si1–O2, C3–H4; formed Si1–H4
reaction energy: 135 kJ/mol
barrier: 318 kJ/mol

reactant: CC1=N[CH2:1][SiH2:2]O[CH:3]1Cl
product: C/C(N=[CH2:1])=[C:3](\Cl)O[SiH3:2]
bonds: broken C1–Si2, C3–H4; formed Si2–H4
reaction energy: 117 kJ/mol
barrier: 336 kJ/mol

reactant: C=C[BH-](C(C)=[O:1])[SH+:2]C(=N)C(C)S
product: C=C[BH-](C(C)=[OH+:1])[S:2]C(=N)C(C)S
bonds: broken S2–H3; formed O1–H3
reaction energy: -13 kJ/mol
barrier: 12 kJ/mol

reactant: CC(=O)[BH-]([SH+]C(=N)C(C)[SH:3])[CH:2]=[CH2:1]
product: CC(=O)[BH-]1[SH+]C(=N)C(C)[S:3][CH2:1][CH2:2]1
bonds: broken S3–H4; formed C1–S3, C2–H4
reaction energy: -64 kJ/mol
barrier: 242 kJ/mol

reactant: C=C[BH-:1]([SH+]C(=N)C(C)[SH:3])[C:2](C)=O
product: C=C[BH2-:1][SH+]C(=N)C(C)[S:3][C:2](C)=O
bonds: broken B1–C2, S3–H4; formed B1–H4, C2–S3
reaction energy: 19 kJ/mol
barrier: 244 kJ/mol

reactant: C=C(SC)[C:3]#[N:4].C[NH:1]C(F)=[O:2]
product: C=C(SC)[C:3]([O:2]/C(F)=[N:1]\C)=[NH:4]
bonds: broken N1–H5; formed O2–C3, H5–N4
reaction energy: 75 kJ/mol
barrier: 203 kJ/mol

reactant: CC1=C=[C:1](C)[CH2:4][NH:3][N:2]1S
product: C/C(C#[C:1]C)=[N:2]\S.[NH:3]=[CH2:4]
bonds: broken C1–C4, N2–N3
reaction energy: -51 kJ/mol
barrier: 101 kJ/mol

reactant: CC1=C=C(C)N([SH:1])[NH:2]C1
product: CC1=C=C(C)N([S-:1])[NH2+:2]C1
bonds: broken S1–H3; formed N2–H3
reaction energy: 81 kJ/mol
barrier: 132 kJ/mol

reactant: CC1=[C:1]=C(C)N([SH:2])NC1
product: CC1=[N+]([S-:2])NCC(C)=[CH:1]1
bonds: broken S2–H3; formed C1–H3
reaction energy: -199 kJ/mol
barrier: 201 kJ/mol

reactant: N[C@@H]1NC=[CH:1]C[C@@H]1[OH:2]
product: N[C@@H]1[NH+]=C[CH2:1]C[C@@H]1[O-:2]
bonds: broken O2–H3; formed C1–H3
reaction energy: 167 kJ/mol
barrier: 171 kJ/mol

reactant: O[C@H]1C[CH:4]=C[NH:3][C@H:2]1[NH2:1]
product: OC(C[CH2:4]C=[NH:3])[CH:2]=[NH:1]
bonds: broken N1–H5, C2–N3; formed C4–H5
reaction energy: 62 kJ/mol
barrier: 224 kJ/mol

reactant: O[C@H]1CC=C[NH:3][C@H:2]1[NH2:1]
product: OC(C/C=C\[NH2:3])[CH:2]=[NH:1]
bonds: broken N1–H4, C2–N3; formed N3–H4
reaction energy: 61 kJ/mol
barrier: 262 kJ/mol

reactant: N[C@@H]1N[CH:1]=C[CH2:2][C@@H:3]1[OH:4]
product: NC(N[CH2:1]C=[CH2:2])[CH:3]=[O:4]
bonds: broken C2–C3, O4–H5; formed C1–H5
reaction energy: 90 kJ/mol
barrier: 284 kJ/mol

reactant: N[C@@H]1NC=C[CH2:1][C@@H:2]1[OH:3]
product: NC1NC=C[CH:1]=[CH:2]1.[OH2:3]
bonds: broken C1–H4, C2–O3; formed O3–H4
reaction energy: 46 kJ/mol
barrier: 285 kJ/mol

reactant: N[C@@H]1N[CH:1]=[CH:2]C[C@@H]1[OH:3]
product: N[C@@H]1N[CH2:1][C@H:2]2C[C@@H]1[O:3]2
bonds: broken O3–H4; formed C1–H4, C2–O3
reaction energy: 89 kJ/mol
barrier: 364 kJ/mol

reactant: CC(C)(CO)/[N:1]=C/[O:2][PH2:3]
product: CC(C)(CO)[N:1](C=[O:2])[PH2:3]
bonds: broken O2–P3; formed N1–P3
reaction energy: -26 kJ/mol
barrier: 88 kJ/mol

reactant: C[C:1](C)(/N=[CH:4]/OP)[CH2:2][OH:3]
product: C[C:1](C)=N[CH2:4]OP.[CH2:2]=[O:3]
bonds: broken C1–C2, O3–H5; formed C4–H5
reaction energy: 123 kJ/mol
barrier: 244 kJ/mol

reactant: CC(C)(CO)/N=[CH:1]/[O:2][PH2:3]
product: CC(C)(CO)N=[C:1]=[O:2].[PH3:3]
bonds: broken C1–H4, O2–P3; formed P3–H4
reaction energy: 15 kJ/mol
barrier: 296 kJ/mol

reactant: C[C:1](C)(/N=C/OP)[CH2:2][OH:3]
product: C[CH:1](C)/N=C/OP.[CH2:2]=[O:3]
bonds: broken C1–C2, O3–H4; formed C1–H4
reaction energy: 89 kJ/mol
barrier: 399 kJ/mol

reactant: CC[C:1](C)([Br:2])[NH:3]OC
product: CC/[C:1](C)=[N:3]\OC.[BrH:2]
bonds: broken C1–Br2, N3–H4; formed Br2–H4
reaction energy: 34 kJ/mol
barrier: 88 kJ/mol

reactant: CON[C:2](C)([CH2:1]C)[Br:3]
product: CON/[C:2](C)=[CH:1]/C.[BrH:3]
bonds: broken C1–H4, C2–Br3; formed Br3–H4
reaction energy: 95 kJ/mol
barrier: 105 kJ/mol